Computed reactions, easiest found (gas phase, no zero-point energy; closed-shell steps only; ±3 kJ/mol)

reaction, reaction energy, barrier (kJ/mol)
C[C@H]1[C@@H](Cl)[C@H](O)C(P)=NN1C >> C[C@H]1[C@@H](Cl)[C@H]([O-])[C@@H](P)N=[N+]1C  209  254
C[C@H]1[C@@H](Cl)[C@H](O)C(P)=NN1C >> C=N[C@@H](C)[C@@H](Cl)[C@H](O)C(=N)P  -7  303
C[C@H]1[C@@H](Cl)[C@H](O)C(P)=NN1C >> CC(CCl)N(C)/N=C(/P)C=O  79  408